Lowest calculated barriers found (gas phase, no zero-point energy; relative to the pair in contact; products in contact; from a machine-learned potential)

{"reactant": "CP(C)[SiH2]Cl.[CH2-]C#N", "reactions_kcal_mol": [{"product": "CC#N.[CH2-]P(C)[SiH2]Cl", "barrier": 14.5, "reaction_energy": 3.6, "error": 0.6, "type": "hydrogen transfer between molecules"}]}


{"reactant": "Cl[SiH2]Br.[OH3+]", "reactions_kcal_mol": [{"product": "[H][H].[OH2+][SiH](Cl)Br", "barrier": 13.7, "reaction_energy": -17.6, "error": 0.3}, {"product": "Cl.[OH2+][SiH2]Br", "barrier": 16.6, "reaction_energy": -10.1, "error": 0.3}]}


{"reactant": "FC(F)(F)c1ccc([SiH2]Cl)cc1.[OH3+]", "reactions_kcal_mol": [{"product": "F.F[C+](F)c1ccc([SiH2]Cl)cc1.O", "barrier": 2.9, "reaction_energy": -4.0, "error": 0.9, "type": "loss of hydrogen fluoride"}]}


{"reactant": "Fc1ccc([SiH2]Cl)cc1.[OH-]", "reactions_kcal_mol": [{"product": "Fc1[c-]cc([SiH2]Cl)cc1.O", "barrier": 1.1, "reaction_energy": -5.1, "error": 0.7, "type": "hydrogen transfer between molecules"}]}


{"reactant": "Cl[SiH2]C1CC1.[OH-]", "reactions_kcal_mol": [{"product": "Cl[SiH2]C1[CH-]C1.O", "barrier": 8.6, "reaction_energy": 7.6, "error": 0.5, "type": "hydrogen transfer between molecules"}]}


{"reactant": "CS[SiH2]Cl.C[S-]", "reactions_kcal_mol": [{"product": "CSC.[S-][SiH2]Cl", "barrier": 7.8, "reaction_energy": -31.4, "error": 0.4, "type": "substitution at carbon"}]}


{"reactant": "C=CC[SiH2]Cl.C=[NH2+]", "reactions_kcal_mol": [{"product": "C=CC[SiH](Cl)[NH2+]C", "barrier": 21.3, "reaction_energy": -38.5, "error": 0.5, "type": "addition"}, {"product": "C=CC[SiH](Cl)[NH+]=C.[H][H]", "barrier": 43.9, "reaction_energy": -3.0, "error": 0.5}]}


{"reactant": "C=[NH2+].CO[SiH2]Cl", "reactions_kcal_mol": [{"product": "C[NH2+][SiH](Cl)OC", "barrier": 12.6, "reaction_energy": -41.7, "error": 0.4, "type": "addition"}, {"product": "C/[O+]=[Si-]\\Cl.C[NH3+]", "barrier": 16.9, "reaction_energy": -6.0, "error": 0.4}, {"product": "C=[NH+][SiH](Cl)OC.[H][H]", "barrier": 39.2, "reaction_energy": -5.5, "error": 0.4}, {"product": "C[NH2+]CO[SiH2]Cl", "barrier": 46.5, "reaction_energy": -21.2, "error": 0.4}, {"product": "CO[SiH](Cl)C=[NH2+].[H][H]", "barrier": 64.2, "reaction_energy": 5.4, "error": 0.4}]}


{"reactant": "C=[NH2+].[SiH3][SiH2]Cl", "reactions_kcal_mol": [{"product": "C[NH2+][SiH2][SiH2]Cl", "barrier": 18.0, "reaction_energy": -37.6, "error": 0.4, "type": "addition"}, {"product": "[SiH3][SiH2][NH2+]CCl", "barrier": 31.7, "reaction_energy": 4.2, "error": 0.4}, {"product": "C=[NH+][SiH]([SiH3])Cl.[H][H]", "barrier": 39.6, "reaction_energy": -2.9, "error": 0.4}]}


{"reactant": "C=[NH2+].Cl[SiH2]Br", "reactions_kcal_mol": [{"product": "C[NH2+][SiH](Cl)Br", "barrier": 20.1, "reaction_energy": -36.4, "error": 0.3, "type": "addition"}, {"product": "C=[NH+][SiH](Cl)Br.[H][H]", "barrier": 49.9, "reaction_energy": 1.2, "error": 0.4}, {"product": "Br.[NH2+]=C[SiH2]Cl", "barrier": 74.7, "reaction_energy": 25.7, "error": 0.4}, {"product": "Cl[SiH2]C[NH2+]Br", "barrier": 83.1, "reaction_energy": 38.2, "error": 2.1}]}


{"reactant": "C=[NH2+].Cl[SiH2]C1CC1", "reactions_kcal_mol": [{"product": "C[NH2+][SiH](Cl)C1CC1", "barrier": 12.2, "reaction_energy": -42.2, "error": 0.5, "type": "addition"}, {"product": "C=[NH+][SiH](Cl)C1CC1.[H][H]", "barrier": 39.2, "reaction_energy": -5.4, "error": 0.5}, {"product": "C=[NH+][SiH2]C1CC1.Cl", "barrier": 44.6, "reaction_energy": 7.3, "error": 0.5}, {"product": "[H][H].[NH2+]=C[SiH](Cl)C1CC1", "barrier": 66.3, "reaction_energy": 6.3, "error": 0.5}, {"product": "Cl.[NH2+]=C[SiH2]C1CC1", "barrier": 78.6, "reaction_energy": 23.9, "error": 0.5}]}


{"reactant": "C=[NH2+].CN(C)[SiH2]Cl", "reactions_kcal_mol": [{"product": "CN(C)[SiH2][NH2+]CCl", "barrier": 20.9, "reaction_energy": -0.7, "error": 0.5}, {"product": "C=[NH+][SiH2]N(C)C.Cl", "barrier": 37.0, "reaction_energy": 5.1, "error": 0.5}, {"product": "CN(C)[SiH3].[NH2+]=CCl", "barrier": 50.2, "reaction_energy": 48.0, "error": 0.5}, {"product": "CN(C)[SiH2]C=[NH2+].Cl", "barrier": 64.5, "reaction_energy": 21.1, "error": 0.5}]}